Easiest reactions found, calculated (gas phase, no zero-point energy)

Reactions of CO/C(C)=C/C=O

| product | barrier (kcal/mol) | reaction energy (kcal/mol) | kind |
|---|---|---|---|
| C=C(/C=C\O)OC | 31.1 ± 0.3 | 7.7 ± 0.3 | [1,5] hydrogen shift |


Reactions of CC1(C=O)CC=CS1

| product | barrier (kcal/mol) | reaction energy (kcal/mol) | kind |
|---|---|---|---|
| CC1=COC(C=S)C1 | 47.0 ± 0.6 | 18.5 ± 0.6 | [3,3] sigmatropic shift |
| C[C@@]1(C=O)C[C@H]1C=S | 57.5 ± 2.2 | 23.0 ± 0.6 | [1,3] shift of a group |
| C=C(C=O)C/C=C\S | 58.3 ± 2.1 | 17.7 ± 0.6 |  |
| C[C@@]1(C=O)C[C@@H]1C=S | 59.2 ± 0.6 | 21.9 ± 0.6 | [1,3] shift of a group |
| CC12CCC3[S+]1C32[O-] | 62.0 ± 2.1 | 1.0 ± 0.6 |  |
| C[C@@]12C=C[C@@H](S1)[C@@H]2O | 69.5 ± 0.6 | 26.6 ± 0.6 |  |
| CC(C=O)/C=C\C=S | 71.4 ± 0.6 | 18.6 ± 0.6 |  |
| C=C(C=O)CCC=S | 71.8 ± 0.6 | 17.7 ± 0.6 |  |
| C/C(C=O)=C\CC=S | 72.6 ± 0.6 | 16.4 ± 0.6 |  |
| C/C(C=O)=C/CC=S | 73.8 ± 0.6 | 18.7 ± 0.6 |  |